Isomers by computed energy, kcal/mol (gas phase, electronic energies; best shapes found; ±0.6 kcal/mol)

| isomer | energy |
|---|---|
| F[C@H]1C[C@@H]2C=CC[C@H]1S2 | 0 |
| F[C@H]1C[C@@H]2C=C[C@H](C1)S2 | 4 |
| F[C@H]1CC=C[C@H]2S[C@H]2C1 | 13 |
| C=C(F)CC1CC=CS1 | 14 |

| isomer | energy |
|---|---|
| Cc1c[nH]cc1O | 0 |
| C=C1CNC=C1O | 21 |
| CC1=CC(N)C1=O | 22 |
| CC1=CC(=N)C1O | 32 |
| CC(=C=O)C1CN1 | 39 |
| C[C@H]1[C@@H]2N=C[C@]12O | 62 |
| CC1=C(O)[C@H]2N[C@@H]12 | 62 |

| isomer | energy |
|---|---|
| CCC/C(Cl)=C/C(C)=O | 0 |
| C=C(O)/C=C(\Cl)CCC | 11 |
| CCCC(Cl)=C=C(C)O | 24 |
| CCC[C@H](Cl)[C@@H]1CC1=O | 27 |

| isomer | energy |
|---|---|
| C=C(CF)C(=O)CNC | 0 |
| CNCC(=O)C1(F)CC1 | 4 |
| CN/C=C(/O)C1(F)CC1 | 17 |

| isomer | energy |
|---|---|
| O=CC1=NC1CO[SiH3] | 0 |
| O=NC1COC=C1[SiH3] | 29 |
| O=C[C@]1([SiH3])[C@@H]2CON21 | 53 |

| isomer | energy |
|---|---|
| CC1COC=CNO1 | 0 |
| C=C(C)ONCC=O | 0 |
| C=C(C)ON1CC1O | 14 |

| isomer | energy |
|---|---|
| O=C1C(F)=CNN[SiH]1Cl | 0 |
| FC1=C2O[Si@@H](Cl)NN[C@H]12 | 29 |
| O=C[C@]1(F)[C@H]2N1N[Si@@H]2Cl | 30 |
| O=C=C(F)[C@H]1NN[Si@@H]1Cl | 34 |
| OC1=C(F)[C@H]2N1N[Si@@H]2Cl | 36 |
| O=[C-]/C(F)=C1/N[NH2+][SiH]1Cl | 75 |

| isomer | energy |
|---|---|
| C[N+](=S)/C(=C\[O-])CF | 0 |
| C[N+](=S)/C(=C/[O-])CF | 3 |
| CN(S)/C(C=O)=C/F | 4 |
| CN(S)C1=COC1F | 25 |

| isomer | energy |
|---|---|
| C[C@H]1CC=N[C@@H]1[C@H](C)N | 0 |
| C=CCC/N=C/C(C)N | 23 |
| C=CCCN[C@H]1N[C@H]1C | 40 |
| C=CCC/N=[C-]/C(C)[NH3+] | 88 |

| isomer | energy |
|---|---|
| CNC(SC)C(=O)CCl | 0 |
| C[NH+](C)C([S-])C(=O)CCl | 13 |
| CN[C]C(O)(CCl)SC | 33 |